Calculated reactions, lowest barriers found (electronic energies, gas phase; relative to separate molecules; products apart, ions in contact; closed-shell steps only)

O=C1CC(Oc2ccccc2)C(=O)O1

| product | barrier (kJ/mol) | reaction energy (kJ/mol) | kind |
|---|---|---|---|
| O=C1C=CC(=O)O1.O=C1C=CC=CC1 | 219 ± 2 | +122 ± 2 |  |


C=C(OC)SC.F[C@H]1C(Cl)[C@@H]1F

| product | barrier (kJ/mol) | reaction energy (kJ/mol) | kind |
|---|---|---|---|
| CO[C@](C)(SC)C1(Cl)[C@H](F)[C@H]1F | 217 ± 4 | -98 ± 4 | addition |
| CO/C(CC1[C@H](F)[C@H]1F)=[S+]\C.[Cl-] | 269 ± 4 | +45 ± 4 | substitution at carbon |


C1=NCN=CC1

| product | barrier (kJ/mol) | reaction energy (kJ/mol) | kind |
|---|---|---|---|
| [H][H].c1cncnc1 | 179 ± 2 | +15 ± 2 | loss of hydrogen |
| C#N.C=CN=C | 218 ± 2 | +116 ± 2 | retro-[4+2] cycloaddition |
| C1=N[C@H]2C[C@H]2N1 | 256 ± 2 | +33 ± 2 |  |
| C1=CN2CN2C1 | 274 ± 2 | +177 ± 2 |  |


CC#CC.COC1NN1

| product | barrier (kJ/mol) | reaction energy (kJ/mol) | kind |
|---|---|---|---|
| CO/C(C)=C(/C)C1NN1 | 352 ± 3 | -131 ± 3 |  |


CC(C#COPF)N[SiH3]

| product | barrier (kJ/mol) | reaction energy (kJ/mol) | kind |
|---|---|---|---|
| CC(N[SiH3])C(=C=O)PF | 159 ± 3 | -120 ± 3 | [1,3] shift of a group |
| CC(/C=[C-]/[O+]=P/F)N[SiH3] | 178 ± 3 | +102 ± 9 | [1,4] hydrogen shift |
| CC=C=COPF.N=[SiH2] | 206 ± 3 | +111 ± 3 |  |
| C#COPF.C/C=N/[SiH3] | 304 ± 3 | +92 ± 3 |  |


CBCCOCCN

| product | barrier (kJ/mol) | reaction energy (kJ/mol) | kind |
|---|---|---|---|
| C=CBC.NCCO | 222 ± 2 | +45 ± 2 |  |
| C=CN.CBCCO | 304 ± 2 | +47 ± 2 |  |
| C=N.CBCCOC | 339 ± 9 | +97 ± 2 |  |